Easiest reactions found, calculated (gas phase, no zero-point energy; reactants and products apart; closed-shell steps only)

C/C=C(\C)SN.C=NCNC

| product | barrier (kcal/mol) | reaction energy (kcal/mol) |
|---|---|---|
| CCC(C)(C/N=C/NC)SN | 30.2 ± 0.8 | -37.4 ± 0.8 |

* * *

CC1=C(S)NCC1

| product | barrier (kcal/mol) | reaction energy (kcal/mol) |
|---|---|---|
| CC1=C([S-])[NH2+]CC1 | 33.6 ± 0.5 | 13.0 ± 0.5 |
| CC1CCNC1=S | 47.4 ± 0.5 | -19.1 ± 0.5 |
| C=C1CCNC1=S.[H][H] | 51.1 ± 0.5 | 16.7 ± 0.5 |
| CC1C[CH-][NH+]=C1S | 61.2 ± 0.5 | 29.2 ± 0.5 |
| C=C(C)/C(S)=[NH+]/[CH2-] | 71.9 ± 0.5 | 39.4 ± 0.5 |

* * *

CNSC(F)=S

| product | barrier (kcal/mol) | reaction energy (kcal/mol) |
|---|---|---|
| C=N.FC(=S)S | 46.1 ± 0.4 | 16.2 ± 0.4 |
| C[N+]#S#C[S-].F | 48.9 ± 0.4 | 49.6 ± 0.5 |
| FC1(S)CNS1 | 87.0 ± 0.5 | 14.0 ± 0.4 |

* * *

NOC1CC(Cl)=C1O

| product | barrier (kcal/mol) | reaction energy (kcal/mol) |
|---|---|---|
| C=C(Cl)/C(O)=C/ON | 30.8 ± 0.6 | -5.8 ± 0.6 |
| N=O.OC1=CCC1Cl | 54.6 ± 0.6 | 27.9 ± 0.6 |
| NOCCC(Cl)=C=O | 82.1 ± 0.6 | -1.4 ± 0.6 |

* * *

C=C[C@@H](O)[C@@H](O)[C@@H](C)N

| product | barrier (kcal/mol) | reaction energy (kcal/mol) |
|---|---|---|
| C[C@H]1N[C@H](C)[C@@H](O)[C@H]1O | 55.6 ± 0.6 | -11.3 ± 0.6 |
| C[C@@H](N)[C@@H]1O[C@H](C)[C@H]1O | 72.5 ± 0.6 | 6.3 ± 0.6 |
| C[C@@H](N)[C@H](O)[C@@H](C)C=O | 75.5 ± 0.6 | -10.3 ± 0.6 |
| C=C/C=C(\O)C(C)N.O | 77.5 ± 0.6 | 7.7 ± 0.6 |
| C=CC(O)C=O.CCN | 97.3 ± 0.6 | 19.6 ± 0.6 |

* * *

C/C=N/C(C=O)=C(/N)Cl

| product | barrier (kcal/mol) | reaction energy (kcal/mol) |
|---|---|---|
| C/C=N/C(=C/O)C(=N)Cl | 7.3 ± 0.6 | 2.6 ± 0.6 |
| C/C=N/C(=C=N)C=O.Cl | 55.5 ± 0.6 | 28.1 ± 0.6 |

* * *

C=C1CC=C1O.OC1COP1

| product | barrier (kcal/mol) | reaction energy (kcal/mol) |
|---|---|---|
| C=C1CC[C@@]1(O)P1OC[C@@H]1O | 20.2 ± 0.9 | -26.4 ± 0.8 |
| C=C1C[C@@H](P2OC[C@@H]2O)[C@@H]1O | 25.9 ± 0.9 | -25.6 ± 0.8 |
| CC1=C(O)[C@@H](P2OC[C@H]2O)C1 | 33.6 ± 2.1 | -36.2 ± 0.8 |
| OC1=C(COC2COP2)CC1 | 55.1 ± 0.8 | -13.2 ± 0.8 |

* * *

CCC1(O[SiH3])CCC(C)(C)C1

| product | barrier (kcal/mol) | reaction energy (kcal/mol) |
|---|---|---|
| CCC1=CCC(C)(C)C1.O[SiH3] | 58.7 ± 0.8 | 13.3 ± 0.8 |
| CCC1=CC(C)(C)CC1.O[SiH3] | 62.4 ± 0.8 | 13.4 ± 0.8 |
| CC/C(CC(C)(C)CC)=[O+]\[SiH2-] | 88.4 ± 0.8 | 57.4 ± 0.8 |